Lowest calculated barriers found (electronic energies, gas phase; products apart; closed-shell steps only; machine-learned potential, ±0.6 kcal/mol)

CC/C(=C(/F)Br)C(C)C
- CC(C)[C@H]1[C@@H](C)[C@@]1(F)Br: barrier 78.3 kcal/mol; ΔE 6.1 kcal/mol
- CCC1=C(Br)CC1C.F: barrier 101.0 kcal/mol; ΔE 11.9 kcal/mol  (loss of hydrogen fluoride)
- CCC/C(CC)=C(\F)Br: barrier 131.4 kcal/mol; ΔE 0.0 kcal/mol